Calculated relative energies of isomers, eV (electronic energies, gas phase; best shapes found; from a machine-learned potential, ±0.019 eV)

isomer,energy
C=C=CSC=O,0.00
C#CC(S)C=O,0.43
C#C[C@@H]1S[C@@H]1O,0.57

---

isomer,energy
C=C(C(C)=O)c1ccccc1,0.00
C/C(=C\C=O)c1ccccc1,0.11
C=C(CC=O)c1ccccc1,0.29
C=C(c1ccccc1)C1CO1,1.24
C=C1C2=CCC=C[C@@H]2[C@@H]2O[C@H]12,1.92